Computed reactant, transition state and product (gas phase, no zero-point energy; from a machine-learned potential, ±9 kJ/mol)

CC1=C2NSN=C=NC12F → CC1=C([NH+]=S)C1(F)[N-]C#N (ring opening)

Start (Å)
C 1.742 -1.314 0.296
C 0.862 -0.132 0.211
C -0.188 0.552 0.633
N -1.376 0.638 1.340
S -2.714 1.086 0.410
N -2.537 -0.035 -0.978
C -1.503 0.396 -1.515
N -0.421 0.857 -1.851
C 0.398 0.980 -0.620
F 1.107 2.138 -0.747
H 2.786 -1.012 0.346
H 1.616 -1.932 -0.592
H 1.506 -1.911 1.173
H -1.548 -0.161 1.936

Saddle point (Å), 70 kJ/mol above the start
C 1.910 -1.069 0.021
C 0.889 -0.041 0.315
C -0.300 0.265 0.795
N -1.494 -0.044 1.361
S -2.887 0.589 0.770
N -2.135 -0.397 -1.688
C -1.263 0.410 -1.639
N -0.334 1.284 -1.484
C 0.258 1.192 -0.195
F 0.733 2.418 0.167
H 2.912 -0.670 0.167
H 1.818 -1.380 -1.019
H 1.774 -1.941 0.656
H -1.535 -0.822 2.004

Product (Å), 62 kJ/mol from the start
C 1.847 -1.062 0.116
C 0.698 -0.148 0.254
C -0.452 0.235 0.743
N -1.517 0.095 1.583
S -2.872 1.023 1.506
N -1.633 -0.684 -2.569
C -1.045 0.207 -2.074
N -0.393 1.230 -1.605
C 0.100 1.109 -0.294
F 0.644 2.306 0.072
H 2.776 -0.533 0.326
H 1.899 -1.445 -0.902
H 1.753 -1.901 0.799
H -1.461 -0.638 2.274

Bond lengths, start to saddle to product (Å; atoms in order): S5-N6 1.79, 2.75, 4.59


CS[C@]1(O)C[C@@H](F)N=N1 → CS[C@]1(O)C[C@H]1F.N#N (loss of nitrogen)

Start (Å)
C -1.074 -2.513 -0.714
S -1.120 -1.357 0.667
C 0.112 -0.182 0.124
O 1.300 -0.850 -0.189
C 0.256 0.955 1.132
C 0.382 2.154 0.230
F 1.704 2.423 -0.058
N -0.229 1.739 -1.068
N -0.358 0.508 -1.132
H -0.080 -2.939 -0.811
H -1.786 -3.296 -0.470
H -1.370 -2.017 -1.633
H 1.930 -0.207 -0.533
H 1.123 0.822 1.772
H -0.641 1.041 1.742
H -0.082 3.072 0.579

Saddle point (Å), 146 kJ/mol above the start
C -0.824 -2.671 -0.565
S -0.966 -1.535 0.828
C 0.052 -0.251 0.234
O 1.202 -0.670 -0.351
C 0.084 1.004 1.042
C 0.595 2.218 0.368
F 1.865 2.065 -0.131
N -0.658 1.851 -1.430
N -0.902 0.749 -1.441
H 0.191 -3.044 -0.652
H -1.503 -3.492 -0.353
H -1.125 -2.168 -1.479
H 1.719 0.109 -0.600
H 0.756 0.795 1.883
H -0.906 1.213 1.443
H 0.485 3.183 0.846

Product (Å), -97 kJ/mol from the start
C -0.608 -1.777 -1.003
S -0.727 -1.180 0.692
C 0.729 -0.178 0.731
O 1.928 -0.863 0.540
C 0.726 0.983 1.699
C 0.661 1.227 0.224
F 1.802 1.689 -0.382
N -3.058 1.278 -1.226
N -3.318 0.322 -1.699
H 0.304 -2.355 -1.127
H -1.469 -2.417 -1.176
H -0.630 -0.949 -1.708
H 2.430 -0.388 -0.129
H 1.683 1.170 2.161
H -0.150 1.187 2.294
H -0.233 1.604 -0.249

Changing bonds at start, saddle and product (Å; atoms numbered as listed): C3-N9 1.51, 2.17, 4.75; C6-N8 1.49, 2.22, 3.99; C3-C6 2.35, 2.53, 1.50